Calculated reactions (electronic energies, gas phase; machine-learned potential, ±0.8 kcal/mol)

C[C:2](CC(C(=O)O)[NH:1]CC#N)=[O:3]>>C[C@@:2]1([OH:3])C[C@@H](C(=O)O)[N:1]1CC#N
broken N1–H4; formed N1–C2, O3–H4
barrier 54.2 kcal/mol

N#CCNC(CC([CH3:3])=[O:4])[C:1](O)=[O:2]>>N#CCNC1CC(=[CH2:3])[O:4][C:1]1(O)[OH:2]
broken C3–H5; formed C1–O4, O2–H5
barrier 56.3 kcal/mol

N#CCNC(C(=O)O)[CH2:1][C:2](=O)[CH3:3]>>N#CCNC(C(=O)O)[CH3:1].O=[C:2]=[CH2:3]
broken C1–C2, C3–H4; formed C1–H4
barrier 95.6 kcal/mol

* * *

C[C:1]1=C(/C=C\[NH2:2])CNSC1>>C[CH:1]1CSNC/C1=C/C=[NH:2]
broken N2–H3; formed C1–H3
barrier 33.7 kcal/mol